Calculated reactions, lowest barriers found (electronic energies, gas phase; products apart; closed-shell steps only)

Reactant: COC(C)OC
Product: C=COC.CO
Barrier: 280 ± 1 kJ/mol
Reaction energy: +91 ± 1 kJ/mol

Reactant: COC(C)OC
Product: CO.C[C]OC
Barrier: 289 ± 1 kJ/mol
Reaction energy: +295 ± 1 kJ/mol

Reactant: COC(C)OC
Product: CC=O.COC
Barrier: 325 ± 1 kJ/mol
Reaction energy: +52 ± 1 kJ/mol

Reactant: COC(C)OC
Product: C.[CH2-]/[O+]=C/OC
Barrier: 406 ± 1 kJ/mol
Reaction energy: +335 ± 8 kJ/mol

Reactant: COC(C)OC
Product: C=C(OC)OC.[H][H]
Barrier: 413 ± 2 kJ/mol
Reaction energy: +149 ± 1 kJ/mol

Reactant: COC(C)OC
Product: C.COC(C)=O
Barrier: 416 ± 1 kJ/mol
Reaction energy: -82 ± 1 kJ/mol

Reactant: COC(C)OC
Product: CCOC(C)O
Barrier: 468 ± 8 kJ/mol
Reaction energy: -60 ± 1 kJ/mol

Reactant: COC(CC(C)=O)(CC1CO1)OC
Product: COC(/C=C/CO)(CC(C)=O)OC
Barrier: 259 ± 2 kJ/mol
Reaction energy: -46 ± 2 kJ/mol

Reactant: COC(CC(C)=O)(CC1CO1)OC
Product: COC(CCC=O)(CC(C)=O)OC
Barrier: 263 ± 9 kJ/mol
Reaction energy: -93 ± 2 kJ/mol

Reactant: COC(CC(C)=O)(CC1CO1)OC
Product: COC(CC(C)=O)(CC(C)=O)OC
Barrier: 279 ± 9 kJ/mol
Reaction energy: -124 ± 2 kJ/mol

Reactant: COC(CC(C)=O)(CC1CO1)OC
Product: C=C(O)CC(CC1CO1)(OC)OC
Barrier: 300 ± 2 kJ/mol
Reaction energy: +31 ± 2 kJ/mol

Reactant: COC(Cc1ccco1)OC
Product: C.COC(=O)Cc1ccco1
Barrier: 366 ± 9 kJ/mol
Reaction energy: -79 ± 2 kJ/mol

Reactant: COC(Cc1ccco1)OC
Product: CO[C@@H]1C[C@H]2C=C[C@H](CO1)O2
Barrier: 368 ± 2 kJ/mol
Reaction energy: +274 ± 2 kJ/mol

Reactant: COC(Cc1ccco1)OC
Product: C=C=CC(=O)CC(OC)OC
Barrier: 379 ± 2 kJ/mol
Reaction energy: +106 ± 2 kJ/mol

Reactant: COC(Cc1ccco1)OC
Product: COC(/C=C\C=C/C=O)OC
Barrier: 384 ± 2 kJ/mol
Reaction energy: +82 ± 2 kJ/mol

Reactant: COC(Cc1ccco1)OC
Product: CO[C@@H]1C[C@@H]2C=C[C@@H](CO1)O2
Barrier: 395 ± 2 kJ/mol
Reaction energy: +269 ± 2 kJ/mol

Reactant: COC(CN)(OC)c1ccccc1
Product: COC1(OC)CN[C@@H]2C=CC=C[C@H]21
Barrier: 404 ± 9 kJ/mol
Reaction energy: +118 ± 4 kJ/mol